Lowest calculated barriers found (electronic energies, gas phase; products apart; closed-shell steps only)

**C=C1C/C(=C\C)CN1**
- C/C=C1/CN=C(C)C1: activation energy 62 ± 1 kcal/mol; energy change -9 ± 1 kcal/mol  ([1,3] hydrogen shift)
- C=C1[CH-]/C(=C\C)C[NH2+]1: activation energy 74 ± 1 kcal/mol; energy change 44 ± 1 kcal/mol  (hydrogen shift)
- C/C=C1/[CH-][NH+]=C(C)C1: activation energy 75 ± 1 kcal/mol; energy change 25 ± 1 kcal/mol  ([1,4] hydrogen shift)


**CP(C)C(Cl)Cl**
- CP(C)(Cl)=CCl: activation energy 55 ± 2 kcal/mol; energy change 4 ± 1 kcal/mol  ([1,2] shift of a group)
- CC(Cl)P(C)Cl: activation energy 60 ± 1 kcal/mol; energy change -21 ± 1 kcal/mol
- CP1CC1Cl.Cl: activation energy 68 ± 1 kcal/mol; energy change 19 ± 1 kcal/mol  (loss of hydrogen chloride)


**CC(=S)C1CP1**
- CC1=CCPS1: activation energy 33 ± 2 kcal/mol; energy change -25 ± 1 kcal/mol  ([1,3] shift of a group)
- C[C@@]1(S)[C@@H]2CP21: activation energy 39 ± 2 kcal/mol; energy change 7 ± 1 kcal/mol
- C=P/C=C(/C)S: activation energy 53 ± 2 kcal/mol; energy change 4 ± 1 kcal/mol
- CC1=CPCS1: activation energy 53 ± 2 kcal/mol; energy change -16 ± 1 kcal/mol  ([1,3] shift of a group)
- CC(=S)CC=P: activation energy 54 ± 1 kcal/mol; energy change 8 ± 1 kcal/mol
- C/C(S)=C1\CP1: activation energy 61 ± 1 kcal/mol; energy change 13 ± 1 kcal/mol  ([1,3] hydrogen shift)
- CC12CCP1S2: activation energy 63 ± 1 kcal/mol; energy change -17 ± 1 kcal/mol


**C=C1NCP1**
- C=[NH+]C(=C)[PH-]: activation energy 39 ± 2 kcal/mol; energy change 35 ± 1 kcal/mol  (ring opening)
- C=C1[NH2+]C[P-]1: activation energy 54 ± 1 kcal/mol; energy change 31 ± 1 kcal/mol  (hydrogen shift)
- C=[PH+]C(=C)[NH-]: activation energy 55 ± 2 kcal/mol; energy change 48 ± 2 kcal/mol  (ring opening)
- CC1=PCN1: activation energy 58 ± 1 kcal/mol; energy change -8 ± 1 kcal/mol